Lowest calculated barriers found (electronic energies, gas phase; from a machine-learned potential, ±3 kJ/mol)

Reactions of C=C(C)C(=S)P(CO)C(N)=O

| product | reaction energy (kJ/mol) | barrier (kJ/mol) |
|---|---|---|
| C=C(C)C(=S)P(CO)C(=N)O | 54 | 192 |
| CC1(C)OCP(C(N)=O)C1=S | -60 | 222 |
| CC(C)=C1SNC(=O)P1CO | -4 | 298 |
| C=C1COC(N)P(CO)C1=S | 98 | 324 |